Lowest calculated barriers found (electronic energies, gas phase; machine-learned potential, ±3 kJ/mol)

reaction, barrier, reaction energy (kJ/mol)
CCCC#C/N=C(/C)O >> CCCC=C=NC(C)=O  110  -34